Calculated reactions, lowest barriers found (gas phase, no zero-point energy; reactants and products apart; from a machine-learned potential)

product, reaction energy, barrier (eV)

Start: C=CC(S)CC.C=NN=C
C=NNCC/C=C(\S)CC	-0.92 ± 0.03	1.32 ± 0.03  (addition)
C=NN(C)C/C=C(\S)CC	-0.74 ± 0.03	1.70 ± 0.03  (addition)
C=NN(C)C/C=C(/S)CC	-0.68 ± 0.03	1.73 ± 0.03  (addition)
C=CC(S)(CC)CNN=C	-0.72 ± 0.03	3.37 ± 0.03  (addition)
Start: CNCSC
C=NC.CS	0.84 ± 0.02	1.99 ± 0.02  (loss of methanethiol)
C=S.CNC	1.24 ± 0.02	2.54 ± 0.02  (loss of dimethylamine)
C[NH+](C)C[S-]	0.94 ± 0.02	2.99 ± 0.02  ([1,3] shift of a group)